Easiest reactions found, calculated (gas phase, electronic energies; reactants and products apart; from a machine-learned potential)

From C/C=C(\Cl)C(=O)CC
* CCC1=C(Cl)C(C)O1, barrier 52.8 ± 0.6 kcal/mol, reaction energy +26.2 ± 0.6 kcal/mol  (ring closure (ring of 4))
* C/C=C(Cl)/C(O)=C\C, barrier 69.9 ± 0.6 kcal/mol, reaction energy +12.7 ± 0.6 kcal/mol  ([1,3] hydrogen shift)
* C/C=C(/CC)C(=O)Cl, barrier 95.7 ± 0.6 kcal/mol, reaction energy -3.7 ± 0.6 kcal/mol

---

From COCO/C(=[O+]\C)C(C)=N
* CO/C(O/C=[O+]\C)=C(\C)N, barrier 44.7 ± 2.1 kcal/mol, reaction energy +7.5 ± 0.7 kcal/mol  ([1,5] hydrogen shift)

---

From CC[C@H]1[C@H](F)ON1[C@@H](N)Cl
* CC[C@H]1[C@H](F)ON1C=N.Cl, barrier 19.5 ± 0.7 kcal/mol, reaction energy +12.2 ± 0.7 kcal/mol  (loss of hydrogen chloride)
* CC/C=N/C(N)Cl.O=CF, barrier 39.2 ± 2.2 kcal/mol, reaction energy -35.8 ± 0.7 kcal/mol  (retro-[2+2] cycloaddition)
* CC/C=N\C(N)Cl.O=CF, barrier 45.5 ± 2.1 kcal/mol, reaction energy -33.6 ± 0.7 kcal/mol  (retro-[2+2] cycloaddition)
* CCC1=CON1C(N)Cl.F, barrier 65.8 ± 0.7 kcal/mol, reaction energy +23.1 ± 0.7 kcal/mol  (loss of hydrogen fluoride)
* CC[C-]1[C@H](F)[OH+]N1[C@@H](N)Cl, barrier 91.5 ± 0.7 kcal/mol, reaction energy +89.5 ± 0.7 kcal/mol  (hydrogen shift)

---

From C/C(C=O)=[N+]1\S[BH-]1CC(O)=C=O
* C/C(C=O)=[NH+]/[BH-]1CC(=O)C(=O)S1, barrier 39.0 ± 2.2 kcal/mol, reaction energy -50.2 ± 0.9 kcal/mol

---

From CCC1=NCSC1(N)[SiH3]
* C=N/C(CC)=C(/N)S[SiH3], barrier 42.9 ± 0.7 kcal/mol, reaction energy +7.7 ± 0.7 kcal/mol
* CCc1ncsc1N.[SiH4], barrier 48.3 ± 0.6 kcal/mol, reaction energy +11.1 ± 0.6 kcal/mol
* CC/C(=N/C[S-])C(=[NH2+])[SiH3], barrier 52.9 ± 2.1 kcal/mol, reaction energy +48.2 ± 0.7 kcal/mol  (ring opening)
* CCC1=NCSC1([NH3+])[SiH2-], barrier 57.3 ± 0.6 kcal/mol, reaction energy +46.9 ± 0.6 kcal/mol  ([1,3] hydrogen shift)
* CC/C(=N/CS)C(N)=[SiH2], barrier 61.0 ± 0.6 kcal/mol, reaction energy +40.3 ± 0.6 kcal/mol
* CCc1ncsc1[SiH3].N, barrier 66.7 ± 0.6 kcal/mol, reaction energy -8.4 ± 0.6 kcal/mol  (loss of ammonia)

---

From CBCSN.OC/C(O)=N/S
* CBCSNC(O)(CO)NS, barrier 35.1 ± 0.8 kcal/mol, reaction energy -8.4 ± 0.8 kcal/mol  (addition)